Reactions found by calculation (electronic energies, gas phase; relative to separate molecules; products apart, ions in contact; closed-shell steps only; machine-learned potential)

CC[C@]1(N)C(=[CH2:1])[C@H:2](F)[C@@H:3]1[CH3:4]>>CCC(N)(/C([CH3:1])=[CH:2]/F)[CH:3]=[CH2:4]
broken C2–C3, C4–H5; formed C1–H5
activation energy 63.0 ± 0.7 kcal/mol   ΔE = -0.2 ± 0.7 kcal/mol

C=C1[C@H](F)[C@H:1](C)[C@@:2]1(CC)[NH2:3]>>C=C1C(F)[C:1](C)=[C:2]1CC.[NH3:3]
broken C1–H4, C2–N3; formed N3–H4
activation energy 67.3 ± 0.7 kcal/mol   ΔE = +12.4 ± 0.7 kcal/mol

C=[C:1]1[C@H:2](F)[C@H:3](C)[C@:4]1(N)CC>>C=[C:1]=[CH:2]F.CC/[C:4](N)=[CH:3]\C
broken C1–C4, C2–C3
activation energy 68.5 ± 0.7 kcal/mol   ΔE = +36.2 ± 0.7 kcal/mol

C=C1[C@H](F)[C@H](C)[C@:1]1([NH2:2])[CH2:3]C>>C=C1[C@H](F)[C@H](C)/[C:1]1=[CH:3]/C.[NH3:2]
broken C1–N2, C3–H4; formed N2–H4
activation energy 77.7 ± 0.7 kcal/mol   ΔE = +14.1 ± 0.7 kcal/mol

CC[C@@]1([NH2:3])[C@@H](C)[C@@H](F)[C:2]1=[CH2:1]>>CC[C@@]12[C@@H](C)[C@@H](F)[C@:2]1([CH3:1])[NH:3]2
broken N3–H4; formed C1–H4, C2–N3
activation energy 79.0 ± 0.7 kcal/mol   ΔE = +5.7 ± 0.7 kcal/mol

C=C1[C@H:1](F)[C@H:2](C)[C@@:3]1(CC)[NH2:4]>>C=C(/[C:1](F)=[CH:2]\C)[C-:3](CC)[NH3+:4]
broken C1–H5, C2–C3; formed N4–H5
activation energy 94.2 ± 0.8 kcal/mol   ΔE = +48.8 ± 0.7 kcal/mol

C[S+](C)[CH2-:2].NC(=O)[CH2:1]S>>C[S+](C)[CH3:2].N/C([O-])=[CH:1]\S
broken C1–H3; formed H3–C2
activation energy 12.2 ± 0.7 kcal/mol   ΔE = +3.7 ± 0.6 kcal/mol

C[CH2:4][C:3]1(N=O)CC[C:2]1=C=[CH2:1]>>C/[CH:4]=[C:3](\CC[C:2]#C[CH3:1])N=O
broken C2–C3, C4–H5; formed C1–H5
activation energy 42.8 ± 0.7 kcal/mol   ΔE = -11.0 ± 0.7 kcal/mol

C[CH2:4][C:3]1(N=O)CC[C:2]1=C=[CH2:1]>>C/[CH:4]=[C:3](/CC[C:2]#C[CH3:1])N=O
broken C2–C3, C4–H5; formed C1–H5
activation energy 44.8 ± 0.7 kcal/mol   ΔE = -9.4 ± 0.7 kcal/mol

C[N:2]([CH3:1])[F:3]>>C[N:2]=[CH2:1].[FH:3]
broken C1–H4, N2–F3; formed F3–H4
activation energy 47.5 ± 0.3 kcal/mol   ΔE = -29.5 ± 0.3 kcal/mol

FN([CH3:1])[CH3:2]>>F[N+](=[CH2:1])[CH2-:2].[H:3][H:4]
broken C1–H3, C2–H4; formed H3–H4
activation energy 82.3 ± 0.3 kcal/mol   ΔE = +72.3 ± 0.3 kcal/mol